Easiest reactions found, calculated (gas phase, electronic energies; products in contact; ±0.2 kcal/mol)

CCCC(=O)[O-]
- CC/C=C(\[O-])O: activation energy 54.3 kcal/mol; reaction energy +24.2 kcal/mol
- C=C.C=C([O-])O: activation energy 62.0 kcal/mol; reaction energy +48.5 kcal/mol
- [O-]C1(O)CCC1: activation energy 64.7 kcal/mol; reaction energy +45.8 kcal/mol
- C[C@H]1C[C@@]1([O-])O: activation energy 69.0 kcal/mol; reaction energy +54.1 kcal/mol
- C=CC.O=[C-]O: activation energy 73.2 kcal/mol; reaction energy +58.5 kcal/mol